[R]C1CSCS1: computed barriers against R (gas phase, no zero-point energy; products apart; closed-shell steps only; lowest routes found; machine-learned potential)

R = benzyl: c1ccc(CC2CSCS2)cc1 → C=S.c1ccc(CC2CS2)cc1

| R | barrier (eV) | reaction energy (eV) |
|---|---|---|
| aminomethyl | 3.11 ± 0.09 | 1.79 ± 0.02 |
| methyl | 3.12 ± 0.09 | 1.80 ± 0.02 |
| cyclobutyl | 3.18 ± 0.09 | 1.82 ± 0.03 |
| chloromethyl | 3.20 ± 0.02 | 1.86 ± 0.02 |
| 2-hydroxyethyl | 3.21 ± 0.09 | 1.81 ± 0.02 |
| benzyl | 3.23 ± 0.09 | 1.84 ± 0.04 |